Computed reactant, transition state and product (electronic energies, gas phase; machine-learned potential, ±0.5 kcal/mol)

CC#C[C@H](C)[C@H](O)OC → CC#CC(C)C=O.CO (loss of methanol)

Reactant (Å):
C -1.331 1.832 2.901
C -0.558 1.432 1.729
C 0.081 1.102 0.761
C 0.858 0.699 -0.412
C 0.332 1.368 -1.683
C 0.886 -0.827 -0.529
O 1.836 -1.266 -1.468
O -0.399 -1.260 -0.855
C -0.568 -2.654 -0.666
H -1.846 2.774 2.720
H -2.079 1.079 3.145
H -0.684 1.961 3.766
H 1.897 0.999 -0.257
H 0.372 2.450 -1.572
H 0.938 1.103 -2.549
H -0.697 1.074 -1.866
H 1.208 -1.265 0.420
H 1.565 -0.927 -2.326
H -1.573 -2.897 -0.994
H 0.156 -3.222 -1.250
H -0.460 -2.910 0.391

Transition state (Å), 44 kcal/mol above it:
C -1.339 1.272 2.885
C -0.489 1.099 1.710
C 0.219 0.982 0.740
C 1.054 0.818 -0.452
C 0.553 1.633 -1.638
C 1.206 -0.659 -0.790
O 1.773 -0.998 -1.923
O -0.271 -1.208 -1.241
C -0.749 -2.342 -0.514
H -1.931 2.182 2.798
H -2.024 0.434 2.997
H -0.738 1.344 3.789
H 2.073 1.137 -0.208
H 0.574 2.694 -1.397
H 1.185 1.445 -2.503
H -0.470 1.355 -1.881
H 1.421 -1.264 0.103
H 0.506 -1.422 -2.062
H -1.582 -2.766 -1.067
H 0.042 -3.084 -0.404
H -1.086 -2.006 0.461

Product (Å), at 9 kcal/mol:
C -0.420 0.389 3.389
C 0.280 0.454 2.109
C 0.860 0.533 1.054
C 1.534 0.584 -0.247
C 0.865 1.535 -1.230
C 1.610 -0.842 -0.762
O 1.155 -1.213 -1.816
O -1.600 -0.545 -2.536
C -2.062 -1.196 -1.369
H -1.092 1.238 3.499
H -1.009 -0.524 3.460
H 0.288 0.403 4.215
H 2.572 0.888 -0.073
H 0.860 2.541 -0.820
H 1.402 1.538 -2.175
H -0.162 1.231 -1.423
H 2.117 -1.551 -0.087
H -0.657 -0.724 -2.606
H -1.879 -2.272 -1.403
H -1.598 -0.791 -0.463
H -3.134 -1.029 -1.309

Changing bonds at start, saddle and product (Å; atoms numbered as listed): C6–O8 1.39, 1.64, 3.68; O7–H18 0.96, 1.34, 2.04; O8–H18 2.48, 1.15, 0.96


B[SiH2]C1(CC)NS1 → B[SiH2]/C(CC)=[NH+]\[S-] (ring opening)

Reactant (Å):
B 0.468 -2.475 0.711
Si 0.126 -0.646 1.469
C 0.507 0.736 0.241
C 0.002 0.660 -1.180
C -1.510 0.520 -1.273
N 1.835 1.290 0.449
S 0.518 2.367 1.015
H 0.514 -3.425 1.425
H 0.583 -2.669 -0.460
H 0.898 -0.371 2.693
H -1.323 -0.606 1.789
H 0.484 -0.195 -1.664
H 0.327 1.564 -1.703
H -1.855 -0.395 -0.791
H -2.001 1.362 -0.786
H -1.830 0.488 -2.312
H 2.146 1.693 -0.436

Transition state (Å), 26 kcal/mol above it:
B 0.215 -2.446 0.771
Si 0.089 -0.565 1.483
C 0.641 0.643 0.125
C 0.209 0.467 -1.296
C -1.317 0.414 -1.412
N 1.511 1.590 0.459
S 0.450 2.461 1.629
H 0.125 -3.365 1.525
H 0.348 -2.712 -0.384
H 0.965 -0.377 2.649
H -1.336 -0.380 1.833
H 0.627 -0.475 -1.660
H 0.609 1.276 -1.910
H -1.722 -0.439 -0.868
H -1.764 1.318 -1.004
H -1.610 0.314 -2.456
H 1.850 2.173 -0.299

Product (Å), at -4 kcal/mol:
B -0.166 -2.370 0.835
Si 0.092 -0.525 1.589
C 0.459 0.707 0.209
C 0.451 0.375 -1.254
C -0.969 0.167 -1.782
N 0.711 1.941 0.562
S 0.733 2.595 2.110
H -0.460 -3.259 1.570
H -0.020 -2.648 -0.315
H 1.257 -0.562 2.500
H -1.113 -0.093 2.325
H 1.034 -0.533 -1.417
H 0.943 1.174 -1.815
H -1.473 -0.632 -1.239
H -1.560 1.074 -1.668
H -0.951 -0.105 -2.836
H 0.921 2.594 -0.189

Bond lengths, start to saddle to product (Å; atoms in order): C3–S7 1.81, 2.37, 2.69


C=C(Br)C1=C(Cl)CCO1 → ClC12CCOC1=C(Br)C2 (ring closure (ring of 4))

Reactant (Å):
C 2.673 -0.022 -0.692
C 1.823 -0.179 0.320
Br 2.467 -0.467 2.078
C 0.372 -0.114 0.200
C -0.402 0.698 -0.534
Cl 0.100 1.944 -1.590
C -1.843 0.311 -0.373
C -1.730 -0.594 0.857
O -0.351 -1.020 0.924
H 3.741 -0.036 -0.536
H 2.291 0.127 -1.691
H -2.204 -0.216 -1.258
H -2.490 1.167 -0.196
H -1.946 -0.037 1.769
H -2.346 -1.486 0.817

Transition state (Å), 50 kcal/mol above it:
C 2.065 -0.073 -0.809
C 1.773 -0.373 0.554
Br 3.020 -0.866 1.861
C 0.437 -0.160 0.686
C -0.007 0.598 -0.435
Cl 0.246 2.325 -0.564
C -1.435 0.129 -0.645
C -1.789 -0.254 0.801
O -0.553 -0.704 1.426
H 2.949 0.495 -1.090
H 1.648 -0.709 -1.577
H -1.454 -0.749 -1.291
H -2.095 0.890 -1.050
H -2.158 0.605 1.360
H -2.492 -1.077 0.873

Product (Å), at 16 kcal/mol:
C 1.631 0.137 -0.795
C 1.708 -0.438 0.616
Br 2.943 -1.580 1.406
C 0.473 -0.025 0.939
C 0.208 0.612 -0.369
Cl 0.004 2.389 -0.351
C -1.119 -0.082 -0.667
C -1.727 -0.129 0.752
O -0.604 -0.323 1.679
H 2.314 0.940 -1.054
H 1.624 -0.628 -1.572
H -0.922 -1.094 -1.024
H -1.756 0.442 -1.375
H -2.211 0.812 1.007
H -2.409 -0.958 0.907

Changing bonds at start, saddle and product (Å; atoms numbered as listed): C1–C5 3.16, 2.21, 1.56